Calculated relative energies of isomers, kcal/mol (gas phase, electronic energies; best shapes found; machine-learned potential, ±0.7 kcal/mol)

C=C1/C(=C/C)COC1(C)CS  0.0
C[C@@H]1CC2=C1CO[C@@]2(C)CS  21.0
C[C@@H]1CC=C1CO[C@@]1(C)CS1  25.1

CC(C(N)=O)N(C)N  0.0
CC(C(=N)O)N(C)N  13.4
C[C@@H]1N(C)N[C@@]1(N)O  24.0
C/C(=C(\N)O)N(C)N  24.0
C/C(=C(/N)O)N(C)N  24.4

C/C=C1\CC[C@@H](C)[C@@]1(C)Cl  0.0
C=C1CCC(C)(C)C1(C)Cl  1.5
C=CC(=C)C(C)(Cl)C(C)C  21.6
C=C[C@@]1(C)C[C@@H](C)[C@@]1(C)Cl  21.9
CC(C)C(C)(Cl)C1=CCC1  25.6

CC1CC=C(B(O)O)CC1  0.0
C=C1[C@@H](C)CC[C@H]1B(O)O  3.3
OB(O)C1CC=CCCC1  8.8
C=CCCC1CCOB1O  20.1
C=CCCC(C=C)B(O)O  25.8
C=CC(CC1CC1)B(O)O  34.2

C=C(CO)CCSCOC=O  0.0
C=C(CO)[C@@H]1CSCO[C@H]1O  4.2
C[C@@]1([C@@H]2CSCO[C@H]2O)CO1  11.6
C=C(CO)C(C=O)CSCO  14.1

CP1OPSCS1  0.0
CPSCSP=O  11.1
C=PSCSPO  30.9
C=POPSCS  32.4

COC(=O)C(Br)CCCC#N  0.0
CO[C@@]1(O)[C@@H](Br)CC[C@@H]1C#N  7.3
COC(=O)C(Br)CCC=C=N  26.3
COC(=O)[C@@H](Br)[C@@H]1CC[C]N1  37.9

BrCCCc1ccco1  0.0
C=C=CC(=O)CCCBr  26.4
BrC[C@@H]1C[C@]12C=CCO2  31.1
O=CC=C=CCCCBr  31.2
O=CCC=C=CCCBr  35.0
O/C=C\C=C=CCCBr  36.9

C=NC(C)(C)OCCNC  0.0
CN1CCOC(C)(C)N1C  7.0
CN1[NH+](C)[CH-]COC1(C)C  67.4

NN(CO)C(=O)CO  0.0
NN1COC1(O)CO  26.9
NN(CO)/C(O)=C\O  30.0
N[NH+](CO)/C([O-])=C/O  38.8
[NH3+]N([CH-]O)C(=O)CO  73.0